Calculated reaction path (electronic energies, gas phase; ±0.7 kcal/mol)

C=C[C@@](N)(CC)C(=S)[C@@H](C)S → C=C[C@@](N)(CC)[C@@]1(S)S[C@@H]1C

26
reactant, positions in Å
C -0.395 -1.043 -2.579
C -0.897 -0.220 -1.661
C -0.108 0.449 -0.555
N 1.316 0.162 -0.721
C -0.439 1.951 -0.592
C 0.421 2.827 0.310
C -0.572 -0.258 0.730
S -1.516 0.434 1.852
C -0.113 -1.699 0.867
C 0.722 -1.911 2.122
S -1.527 -2.838 0.784
H -1.031 -1.464 -3.344
H 0.648 -1.325 -2.581
H -1.952 0.024 -1.665
H 1.849 0.690 -0.043
H 1.612 0.479 -1.637
H -1.490 2.082 -0.337
H -0.319 2.274 -1.629
H 1.460 2.845 -0.021
H 0.059 3.852 0.285
H 0.391 2.492 1.345
H 0.478 -1.950 -0.011
H 1.597 -1.260 2.109
H 0.131 -1.684 3.008
H 1.054 -2.946 2.172
H -2.119 -2.389 1.899

26
transition state, 34.5 kcal/mol above the reactant
C -0.439 -1.009 -2.752
C -0.946 -0.323 -1.732
C -0.135 0.330 -0.631
N 1.291 0.122 -0.880
C -0.531 1.823 -0.596
C 0.306 2.693 0.333
C -0.494 -0.402 0.665
S -1.534 0.282 1.838
C 0.142 -1.695 0.972
C 0.810 -1.893 2.314
S -1.473 -2.524 0.761
H -1.091 -1.420 -3.508
H 0.620 -1.201 -2.844
H -2.015 -0.176 -1.642
H 1.834 0.617 -0.183
H 1.528 0.532 -1.776
H -1.587 1.901 -0.334
H -0.433 2.185 -1.622
H 1.341 2.758 -0.004
H -0.092 3.706 0.350
H 0.298 2.320 1.355
H 0.785 -1.983 0.146
H 1.711 -1.280 2.386
H 0.140 -1.626 3.128
H 1.091 -2.940 2.421
H -1.868 -1.224 1.945

26
product, +2.0 kcal/mol relative to the reactant
C -1.468 -0.845 -2.795
C -1.442 -0.037 -1.737
C -0.252 0.177 -0.836
N 0.961 -0.288 -1.499
C -0.173 1.680 -0.482
C 0.899 2.044 0.538
C -0.472 -0.657 0.458
S -1.795 0.057 1.473
C 0.692 -1.304 1.130
C 0.860 -1.343 2.622
S -0.461 -2.454 0.312
H -2.368 -0.948 -3.383
H -0.609 -1.433 -3.085
H -2.338 0.501 -1.452
H 1.775 0.161 -1.101
H 0.925 -0.019 -2.474
H -1.145 2.017 -0.117
H 0.004 2.211 -1.419
H 1.896 1.734 0.221
H 0.931 3.123 0.679
H 0.695 1.589 1.507
H 1.618 -1.234 0.570
H 1.321 -0.417 2.968
H -0.093 -1.462 3.129
H 1.507 -2.172 2.902
H -2.208 -1.107 1.980

Changing bonds at start, saddle and product (Å; atoms numbered as listed): S11–H26 1.34, 1.80, 2.77; C7–S11 2.75, 2.34, 1.80; S8–H26 2.89, 1.55, 1.34


C/C=C1\N=C(F)C1O → CC=C=N/C(F)=C/O (ring opening)

14
reactant, positions in Å
C 1.800 1.160 -1.109
C 0.495 0.433 -1.067
C 0.018 -0.160 0.018
N 0.572 -0.246 1.360
C -0.523 -0.787 1.742
F -0.840 -1.170 2.951
C -1.251 -0.908 0.425
O -2.486 -0.265 0.310
H 2.318 1.073 -0.157
H 1.649 2.217 -1.328
H 2.442 0.757 -1.892
H -0.113 0.397 -1.962
H -1.280 -1.935 0.060
H -3.078 -0.811 -0.207

14
transition state, 35.8 kcal/mol above the reactant
C 1.891 1.355 -1.064
C 0.757 0.369 -1.137
C 0.394 -0.375 -0.113
N 0.642 -0.784 1.117
C -0.614 -0.820 1.551
F -0.923 -0.651 2.820
C -1.551 -0.999 0.527
O -2.823 -0.548 0.669
H 2.374 1.315 -0.091
H 1.532 2.371 -1.231
H 2.637 1.138 -1.829
H 0.201 0.282 -2.060
H -1.374 -1.816 -0.158
H -3.419 -1.083 0.141

14
product, +7.9 kcal/mol relative to the reactant
C 1.962 1.252 -1.392
C 1.286 -0.082 -1.234
C 0.814 -0.530 -0.097
N 0.471 -0.990 0.989
C -0.813 -0.888 1.515
F -0.855 -1.201 2.809
C -1.926 -0.573 0.853
O -3.134 -0.537 1.478
H 1.992 1.791 -0.448
H 1.442 1.871 -2.122
H 2.986 1.118 -1.739
H 1.188 -0.731 -2.096
H -1.869 -0.333 -0.199
H -3.820 -0.413 0.823

Bond lengths, start to saddle to product (Å; atoms in order): C3–C7 1.53, 2.14, 2.90